Easiest reactions found, calculated (gas phase, no zero-point energy; closed-shell steps only; from a machine-learned potential)

reactant: C=C1C=CC(=[O+]C)C=C1
product: C/[O+]=C1\C=C=C(C)C=C1
barrier: 80.8 ± 0.4 kcal/mol
reaction energy: 54.9 ± 0.4 kcal/mol

reactant: C=C1C=CC(=[O+]C)C=C1
product: C/[O+]=C1/C=C=C(C)C=C1
barrier: 82.7 ± 0.4 kcal/mol
reaction energy: 55.8 ± 0.4 kcal/mol

reactant: C=C1C=CC(=[O+]C)C=C1
product: C/[O+]=C1/C=CC2(C=C2)C1
barrier: 124.5 ± 2.1 kcal/mol
reaction energy: 47.7 ± 0.4 kcal/mol